Calculated barriers (gas phase, electronic energies; closed-shell steps only)

product, barrier (eV)

Reactions of N[C@@H]1OC[C@@H](O)[C@H]1CBr
N=C[C@H](CBr)[C@H](O)CO	2.42 ± 0.03
N[C@H]1C[C@H](Br)[C@H](O)CO1	2.63 ± 0.03
N/C=C(\CBr)C(O)CO	2.79 ± 0.03
N[C@@H]1OC=C[C@H]1CBr.O	3.37 ± 0.03  (loss of water)
NC(CCBr)OCC=O	4.03 ± 0.03
C=C(O)[C@@H](CBr)[C@H](N)O	4.07 ± 0.03

* * *

Reactions of FC#COCC(F)=S
C=C(F)SC(F)=C=O	0.59 ± 0.02  ([3,3] sigmatropic shift)
FC1=C=[O+]CC1(F)[S-]	1.02 ± 0.03  (ring closure (ring of 5))
F/C=C1/OC=C(F)S1	2.14 ± 0.03
FC=C=[O+]/C=C(\F)[S-]	2.18 ± 0.03  ([1,4] hydrogen shift)
FC#CO/C=C(\F)S	2.67 ± 0.02  ([1,3] hydrogen shift)

* * *

Reactions of C[C@@H]1OCNO[C@@H]1O
CC(C=O)OCNO	2.17 ± 0.02
CC(OC=N)C(O)O	2.50 ± 0.09
C=NO[C@H](O)[C@H](C)O	2.78 ± 0.03
CCC(=O)ONCO	3.21 ± 0.02
C=CC(O)ONCO	3.55 ± 0.02